Isomers by computed energy, kcal/mol (gas phase, electronic energies; best shapes found; machine-learned potential, ±0.7 kcal/mol)

| isomer | energy |
|---|---|
| N[Si]1(Cl)CCCCC1=O | 0.0 |
| C=CCC[Si](N)(Cl)C=O | 27.6 |
| C=CCCC(=O)[SiH](N)Cl | 28.4 |
| CCCCC(=O)[Si](=N)Cl | 48.4 |

| isomer | energy |
|---|---|
| CO/C=C/C(F)CC=O | 0.0 |
| C=COC(/C=C/F)OC | 16.4 |
| CO[C@@H]1O[C@H]2C[C@@H](F)[C@@H]12 | 17.0 |

| isomer | energy |
|---|---|
| N#Cc1cnc(O)nc1N | 0.0 |
| N#Cc1c[nH]c(=O)nc1N | 1.4 |
| N#Cc1c[nH]c(=O)[nH]c1=N | 3.9 |
| N#Cc1cnc(=O)[nH]c1N | 7.4 |

| isomer | energy |
|---|---|
| BOCC/C(F)=N\C | 0.0 |
| CC1CCOBN1F | 0.1 |
| BOCC/C(C)=N\F | 33.5 |
| BOCCC(=C)NF | 48.6 |

| isomer | energy |
|---|---|
| CC(NC=N)C(=O)O | 0.0 |
| CC(/N=C\N)C(=O)O | 0.9 |
| CC/N=C\NC(=O)O | 3.6 |
| CC1N=CNC1(O)O | 8.9 |

| isomer | energy |
|---|---|
| CP1OC[C@@H]2CC[C@@H](P)[C@H]21 | 0.0 |
| CC[C@@H]1COP(C)[C@]12CP2 | 0.8 |
| CC[C@@H]1COP(C)[C@H]1C=P | 4.7 |
| CCC1COP(C)/C1=C/P | 4.9 |
| CCC(C=O)/C(CP)=P/C | 24.3 |
| CCC(C=O)/C(CP)=P\C | 27.4 |

| isomer | energy |
|---|---|
| CCc1c[nH]c(=O)nc1N | 0.0 |
| CCc1cnc(=O)[nH]c1N | 8.1 |
| CCC1C=[NH+]C([O-])=NC1=N | 41.6 |

| isomer | energy |
|---|---|
| CC(=O)C1=NCN=C(Cl)C1F | 0.0 |
| C/C([O-])=C1\NC=[N+]=C(Cl)C1F | 3.8 |
| C/C([O-])=C1\N=C[NH+]=C(Cl)C1F | 7.2 |

| isomer | energy |
|---|---|
| C[C@@]12CCC[C@]1(O)SCN2 | 0.0 |
| CC1(NCS)CCCC1=O | 9.3 |
| CC1(NCS)CCC=C1O | 19.2 |
| CC1([NH2+]C[S-])CCCC1=O | 29.7 |
| C[C@@]1(NCS)CC[C@H]1C=O | 32.2 |

| isomer | energy |
|---|---|
| C[SiH2]NOC(C)(C)CF | 0.0 |
| CC(C)(CF)ONC[SiH3] | 25.4 |
| CC(C)(CF)O[NH2+]C[SiH2-] | 71.2 |